Loss of chloromethane, calculated barrier and reaction energy (gas phase, no zero-point energy; products apart, ions in contact; closed-shell steps only; machine-learned potential)

(barrier, reaction energy; eV)
- CS(=O)([O-])=CC(N)CCl → CCl.CS(=O)([O-])=CC=N: 1.61 ± 0.03, -0.03 ± 0.03
- C/C(=C/N)CCCl → C=C(C)C=N.CCl: 2.85 ± 0.02, 0.86 ± 0.02
- CN(C)PCCl → CCl.[CH2-][N+](C)=P: 3.03 ± 0.09, 1.65 ± 0.02
- OPCCl → CCl.O=P: 3.37 ± 0.01, 1.17 ± 0.01
- CC(F)[NH+]([BH2-]C1=CCO1)CCl → CC(F)NBC1=CCO1.CCl: 3.48 ± 0.03, -0.89 ± 0.03
- ClCCPCl → C=PCl.CCl: 3.75 ± 0.02, 0.93 ± 0.02
- ClCCPOc1ccccc1 → C=POc1ccccc1.CCl: 3.76 ± 0.03, 0.91 ± 0.03
- PCCCl → C=P.CCl: 3.80 ± 0.09, 1.13 ± 0.01
- FCPCCCl → C=PCF.CCl: 3.81 ± 0.09, 1.10 ± 0.02